Isomers by computed energy, eV (electronic energies, gas phase; best shapes found; from a machine-learned potential)

CC(=O)C1=C(N(C)C)CS1  0.00
C=C(C(=S)C(C)=O)N(C)C  0.24 ± 0.03
C=C(O)C(=S)C(=C)N(C)C  0.41 ± 0.03
C=C(N(C)C)C1(S)CC1=O  1.36 ± 0.03
C=C(/C(S)=C(\C)[O-])[N+](=C)C  1.73 ± 0.03

CC1=NC(=O)[C@@H]2C[C@@H]2[C@@H]1C  0.00
C/C=C(C)\N=C1\C=CCO1  0.51 ± 0.03
CC1=NC2=C[C@H](CO2)[C@@H]1C  2.67 ± 0.03
CC1=[N+]=C=C[C@H](C[O-])[C@@H]1C  4.46 ± 0.09